Lowest calculated barriers found (gas phase, electronic energies; products apart; closed-shell steps only)

# C[C@@H]1NC[C@@H]2N[C@@H]([C@@H](C)N)[C@H]12

| product | barrier (kcal/mol) | reaction energy (kcal/mol) | kind |
|---|---|---|---|
| C[C@@H](N)/C=C/[C@H](C)NCC=N | 70.1 ± 2.1 | +10.8 ± 0.8 |  |
| CN[C@@H](C)[C@@H]1C=N[C@H]1[C@@H](C)N | 102.5 ± 0.8 | +18.1 ± 0.8 |  |

# C=C(/C=N/C)C(=O)O

| product | barrier (kcal/mol) | reaction energy (kcal/mol) | kind |
|---|---|---|---|
| CN1C=C(C(=O)O)C1 | 43.8 ± 0.6 | +16.5 ± 0.6 | ring closure (ring of 4) |
| C/N=C/C1=C(O)OC1 | 57.9 ± 0.6 | +34.7 ± 0.6 | ring closure (ring of 4) |
| C/N=C/C1(C)OC1=O | 67.4 ± 0.6 | +24.6 ± 0.6 |  |
| C=N/C=C(\C)C(=O)O | 70.9 ± 0.6 | -2.1 ± 0.6 | [1,5] hydrogen shift |
| C=C/C=N/C.O=C=O | 73.2 ± 0.6 | -5.3 ± 0.6 | loss of carbon dioxide |
| CN=C=C1CC1(O)O | 97.1 ± 0.6 | +56.1 ± 0.6 |  |

# C[C@](Cl)(CN)[C@](C)(N)NO

| product | barrier (kcal/mol) | reaction energy (kcal/mol) | kind |
|---|---|---|---|
| C/C(=N\O)C(C)(Cl)CN.N | 54.5 ± 0.7 | +2.3 ± 0.7 | loss of ammonia |
| C/C(=N/O)C(C)(Cl)CN.N | 58.0 ± 0.7 | +6.8 ± 0.7 | loss of ammonia |
| C[C@H](N)[C@@](C)(Cl)CN.N=O | 107.5 ± 0.8 | +32.1 ± 0.7 |  |